Hydrogen shift, carried by another molecule: 10 computed examples (electronic energies, gas phase; reactants and products apart; closed-shell steps only)

barrier, reaction energy in kcal/mol
CNC.N#CC[SiH3]>>CNC.N=C=C[SiH3]  27.9 ± 0.5  21.1 ± 0.5
BO.N#CCOC(F)(F)F>>BO.N=C=COC(F)(F)F  76.2 ± 0.7  27.6 ± 0.7
N#CCC(F)(F)F.c1ccncc1>>N=C=CC(F)(F)F.c1ccncc1  85.3 ± 0.9  24.3 ± 0.9
CC#N.CCO>>C=C=N.CCO  66.5 ± 0.4  27.9 ± 0.4
COCCC#N.S>>COCC=C=N.S  84.3 ± 0.6  26.8 ± 0.5
C#[N+][O-].CP(C)CC#N>>CP(C)CC#N.[C-]#[N+]O  49.4 ± 0.7  14.7 ± 0.6
C=COC.COCC#N>>C=COC.COC=C=N  77.4 ± 0.6  28.9 ± 0.6
C#[N+][O-].N#CCC(F)F>>N#CCC(F)F.[C-]#[N+]O  53.4 ± 0.7  14.7 ± 0.6
CC#N.S>>C=C=N.S  85.0 ± 0.5  27.9 ± 0.3
C=CCCC#N.N>>C=CCC=C=N.N  55.1 ± 0.5  27.3 ± 0.5